Computed activation energies (electronic energies, gas phase; closed-shell steps only; from a machine-learned potential, ±3 kJ/mol)

reactant: CC/C=C/SC(N)CONC
product: CCCC=S.CNOCC=N
barrier: 175 kJ/mol